Calculated relative energies of isomers, kcal/mol (gas phase, electronic energies; best shapes found; ±0.6 kcal/mol)

| isomer | energy |
|---|---|
| COC1(F)CCNC1=N | 0 |
| CNCCC(O)(F)C#N | 3 |
| COC(F)(C#N)CCN | 11 |
| N=C1COC1(F)CCN | 24 |
| CO[C@]1(F)[C]N[C@H](N)C1 | 39 |

---

| isomer | energy |
|---|---|
| CC(C)=C[SiH](O)C(C)C | 0 |
| CC(C)[C@H]1O[Si@@H]1C(C)C | 32 |
| CC(C)C1[OH+][Si-]1C(C)C | 66 |